Lowest calculated barriers found (gas phase, no zero-point energy; reactants and products apart; from a machine-learned potential)

reaction, barrier, reaction energy (kcal/mol)
C1=CCC=C1.N#CCN>>NCC1=N[C@@H]2C=C[C@H]1C2,26.5 ± 0.6,-3.1 ± 0.6
C1=CCC=C1.N#CCN>>NC=C=NC1C=CCC1,42.1 ± 0.6,13.0 ± 0.6
C1=CCC=C1.N#CCN>>N#CCNC1CC=CC1,57.6 ± 0.6,-13.1 ± 0.6
CN.N#CCCC#N>>CNC(=N)CCC#N,48.0 ± 0.6,-16.7 ± 0.6
CN.N#CCCC#N>>CNN[C]CCC#N,90.9 ± 0.6,52.4 ± 0.6
CCNCBr.CPC(C)=C=O>>CCN(CBr)/C(O)=C(\C)PC,31.3 ± 0.8,-14.7 ± 0.8
CCNCBr.CPC(C)=C=O>>CCN(CBr)C(=O)C(C)PC,42.5 ± 0.8,-33.2 ± 0.8
CCNCBr.CPC(C)=C=O>>CCNC(=O)C(C)(CBr)PC,71.1 ± 2.2,-38.4 ± 0.8
C=C1OC(C)[BH-](C(C)O)[OH+]1>>CC1=[O+]C(C)[BH-](C(C)O)O1,48.3 ± 0.7,-34.2 ± 0.7
C=C1OC(C)[BH-](C(C)O)[OH+]1>>C=C[BH-]1[OH+]C(=C)OC1C.O,73.9 ± 0.7,16.8 ± 0.7
C=C1OC(C)[BH-](C(C)O)[OH+]1>>[CH-]=C1[OH+][BH-](C(C)O)C(C)[OH+]1,94.0 ± 0.7,86.7 ± 0.7
CBC.N#CCCC(=O)O>>CB(C)O.N#CCCC=O,18.3 ± 0.7,-27.6 ± 0.7
CBC.N#CCCC(=O)O>>CBN=C(C)CCC(=O)O,24.9 ± 0.7,-32.8 ± 0.7
CBC.N#CCCC(=O)O>>C[BH-](C)/[NH+]=C1\CCC(=O)O1,62.4 ± 0.7,-18.1 ± 0.7
Br.C[Si](C)(C)CC#N>>C[Si](C)(C)CC(=N)Br,24.3 ± 0.6,-4.1 ± 0.6
Br.C[Si](C)(C)CC#N>>C.C[Si](C)(Br)CC#N,35.6 ± 0.6,-27.0 ± 0.6
Br.C[Si](C)(C)CC#N>>CC#N.C[Si](C)(C)Br,46.0 ± 0.6,-25.5 ± 0.6